[R]CC(=O)SC with hydrazoic acid (addition): computed barriers against R (gas phase, no zero-point energy; relative to separate molecules; lowest routes found; from a machine-learned potential, ±0.8 kcal/mol)

R = fluoromethyl: CSC(=O)CCF.[N-]=[N+]=N → CSC(O)(CCF)N=[N+]=[N-]

| R | barrier (kcal/mol) | reaction energy (kcal/mol) |
|---|---|---|
| isopropenyl | 28 | 0 |
| carbamoyl | 29 | -2 |
| 2-hydroxyethyl | 27 | 2 |
| fluoromethyl | 27 | 0 |
| H | 26 | 1 |